Easiest reactions found, calculated (electronic energies, gas phase; reactants and products apart; closed-shell steps only)

reaction, barrier, reaction energy (kcal/mol)
CC(C)(Cl)COCNO>>C=C(C)COCNO.Cl  46.8 ± 0.7  23.4 ± 0.6
CC(C)(Cl)COCNO>>CC(C)=COCNO.Cl  47.4 ± 0.7  19.6 ± 0.6
CC(C)(Cl)COCNO>>C=NO.CC(C)(Cl)CO  57.4 ± 0.6  5.6 ± 0.6
CC(C)(Cl)COCNO>>CC(C)(Cl)COC=N.O  64.7 ± 0.6  -35.0 ± 0.6
CC(C)(Cl)COCNO>>CC(CCl)COCNO  73.0 ± 0.7  4.9 ± 0.6
CC(C)(Cl)COCNO>>CC(C)(Cl)CONCO  89.9 ± 0.6  -1.5 ± 0.6
CC(C)(Cl)COCNO>>CCC(C)(Cl)OCNO  106.2 ± 0.7  -0.9 ± 0.6
C#CC(C)(N)C(=N)N>>CC12[NH2+][C-]1CN=C2N  75.3 ± 0.7  33.6 ± 0.6
C#CC(C)(N)C(=N)N>>C=C1N=C(N)C1(C)N  88.9 ± 0.6  -8.4 ± 0.6
C#CC(C)(N)C(=N)N>>CC1(N)C=CNC1=N  89.1 ± 0.6  -26.7 ± 0.6
CC(C#CCO)[BH-]1C[SH+]1>>CB(S)C(C)C#CCO  44.9 ± 0.6  -31.1 ± 0.6
CC(C#CCO)[BH-]1C[SH+]1>>CC(C#CCO)CBS  49.2 ± 0.6  -20.0 ± 0.6
CC(C#CCO)[BH-]1C[SH+]1>>C=C=C=C(C)[BH-]1C[SH+]1.O  63.6 ± 0.6  12.2 ± 0.6
CC(C#CCO)[BH-]1C[SH+]1>>CC(/C=C1\CO1)[BH-]1C[SH+]1  78.9 ± 0.6  6.8 ± 0.6
CC(C#CCO)[BH-]1C[SH+]1>>C#CC(C)[BH-]1C[SH+]1.C=O  85.5 ± 0.6  16.5 ± 0.6
C=C(Br)N1NC1/C(CO)=N/C>>C=C(Br)/N=[NH+]/[CH-]/C(CO)=N/C  34.2 ± 0.8  -9.0 ± 0.8
C[C@@H]1[C@H]2CO[C@@H](C)[C@H]12>>CC1=CC(C)CCO1  19.5 ± 2.0  -65.6 ± 0.3
C=C(Br)CCC.CC(O)C=O>>CC/C=C(/Br)C[C@@H](O)[C@@H](C)O  27.0 ± 0.8  -16.9 ± 0.8
C=C(Br)CCC.CC(O)C=O>>CC/C=C(/Br)COCC(C)O  44.7 ± 0.8  -3.5 ± 0.8
C=C(Br)CCC.CC(O)C=O>>CC=O.CCC[C@@]1(Br)C[C@H]1O  51.7 ± 0.8  9.9 ± 0.8
C=C(Br)CCC.CC(O)C=O>>CCC[C@@](C)(Br)O[C@H](C)C=O  55.2 ± 0.8  -18.6 ± 0.8
C=C(Br)CCC.CC(O)C=O>>CCC[C@@H](Br)CO[C@H](C)C=O  61.9 ± 0.8  -12.1 ± 0.8